Calculated barriers (gas phase, no zero-point energy; relative to separate molecules; closed-shell steps only; ±3 kJ/mol)

CC(CN[OH:1])[C:2](=O)[Cl:3] → CC1CN[O:1][C:2]1=O.[ClH:3] (loss of hydrogen chloride): broken O1–H4, C2–Cl3; formed O1–C2, Cl3–H4; Ea = 101 kJ/mol

C[CH:1](CNO)[C:2](=O)[Cl:3] → C[C:1](CNO)=[C:2]=O.[ClH:3] (loss of hydrogen chloride): broken C1–H4, C2–Cl3; formed Cl3–H4; Ea = 163 kJ/mol

CC(CN[OH:1])[C:2](Cl)=[O:3] → C[C@@H]1CN[O:1][C@:2]1(Cl)[OH:3] (rearrangement): broken O1–H4; formed O1–C2, O3–H4; Ea = 189 kJ/mol

CC(C(=O)Cl)[CH2:1][NH:2][OH:3] → CC(C(=O)Cl)[CH:1]=[NH:2].[OH2:3] (loss of water): broken C1–H4, N2–O3; formed O3–H4; Ea = 260 kJ/mol

C[CH:1](CNO)[C:2](=O)[Cl:3] → C[CH:1](CNO)[Cl:3].[O+]#[C-:2] (loss of carbon monoxide): broken C1–C2, C2–Cl3; formed C1–Cl3; Ea = 329 kJ/mol

CPC[C@H:1]1OC[C@@H](Br)[P:2]1[Cl:3] → CPC[C:1]1=[P:2]C(Br)CO1.[ClH:3] (loss of hydrogen chloride): broken C1–H4, P2–Cl3; formed Cl3–H4; Ea = 245 kJ/mol

CPC[C@H]1OC[C@@H:1](Br)[P:2]1[Cl:3] → CPCC1OC[C:1](Br)=[P:2]1.[ClH:3] (loss of hydrogen chloride): broken C1–H4, P2–Cl3; formed Cl3–H4; Ea = 273 kJ/mol

CP[CH2:1][C@@H:2]1P(Cl)[C@H](Br)C[O:3]1 → CP/[CH:1]=[CH:2]/P(Cl)C(Br)C[OH:3] (rearrangement): broken C1–H4, C2–O3; formed O3–H4; Ea = 279 kJ/mol

C1C[O:2][S:1]1.N=[C:3]1O[CH:4]1CO → N=[C:3]1O[CH:4](CO)[S:1]CC[O:2]1 (two become one): broken S1–O2, C3–C4; formed S1–C4, O2–C3; Ea = 231 kJ/mol

FC[CH:1]1CSC=CC1=[S:2] → FC[C:1]1=C([SH:2])C=CSC1 ([1,3] hydrogen shift): broken C1–H3; formed S2–H3; Ea = 242 kJ/mol

FC[CH:1]1C[S:2]C=CC1=S → FC[C:1]1=C([S-])C=C[SH+:2]C1 (hydrogen shift): broken C1–H3; formed S2–H3; Ea = 255 kJ/mol

S=C1C=CSC[CH:3]1[CH2:2][F:1] → S=C1C=CSC[C:3]1=[CH2:2].[FH:1] (loss of hydrogen fluoride): broken F1–C2, C3–H4; formed F1–H4; Ea = 258 kJ/mol

FC[CH:1]1[CH2:2][S:3]C=C[C:4]1=S → FC[CH:1]=[CH2:2].S=[C:4]=CC=[S:3] (retro-[4+2] cycloaddition): broken C1–C4, C2–S3; Ea = 284 kJ/mol

FC[CH:1]1C(=S)[CH:4]=C[S:3][CH2:2]1 → FC[C:1](C(=S)[CH2:4]C=[S:3])=[CH2:2] (rearrangement): broken C1–H5, C2–S3; formed C4–H5; Ea = 373 kJ/mol